Computed activation energies (electronic energies, gas phase; relative to separate molecules; closed-shell steps only; machine-learned potential)

**CC(C)(C)C#N**

| product | barrier (kJ/mol) | kind |
|---|---|---|
| CC1=NC1(C)C | 388 ± 9 |  |
| CC1(C)CC1=N | 473 ± 2 |  |

**C1CC12NSSS2**

| product | barrier (kJ/mol) | kind |
|---|---|---|
| N=C1CCS(=S)S1 | 166 ± 3 |  |
| S=NC1(SS)CC1 | 234 ± 2 |  |
| SSSN=C1CC1 | 238 ± 2 |  |
| CCC1=NSSS1 | 312 ± 2 |  |

**CC(=O)ON1CCSC1**

| product | barrier (kJ/mol) | kind |
|---|---|---|
| C1=NCCS1.CC(=O)O | 152 ± 3 | loss of acetic acid |
| C1=NCSC1.CC(=O)O | 181 ± 3 | loss of acetic acid |

**CCC1=CCSS1**

| product | barrier (kJ/mol) | kind |
|---|---|---|
| CCC(=S)C1CS1 | 222 ± 9 | [1,3] shift of a group |
| CCC(=S)/C=C\S | 270 ± 9 |  |
| CCC(=S)CC=S | 286 ± 9 |  |
| C/C=C1/CCSS1 | 330 ± 2 | [1,3] hydrogen shift |

**NC1(F)CCOCC1**

| product | barrier (kJ/mol) | kind |
|---|---|---|
| F.N=C1CCOCC1 | 171 ± 2 | loss of hydrogen fluoride |
| F.NC1=CCOCC1 | 196 ± 2 | loss of hydrogen fluoride |
| FC1=CCOCC1.N | 337 ± 2 | loss of ammonia |
| C=CC(N)(F)CCO | 350 ± 2 |  |
| CCOCCC(=N)F | 438 ± 2 |  |
| N[C@@H]1COCC[C@@H]1F | 545 ± 2 |  |

**C=C(CCF)C(C)S**

| product | barrier (kJ/mol) | kind |
|---|---|---|
| C[C@@H]1S[C@@]1(C)CCF | 214 ± 2 |  |
| C/C=C(\CS)CCF | 215 ± 3 | [1,3] shift of a group |
| C[C@@H]1S[C@]1(C)CCF | 223 ± 2 |  |
| C=CC(=C)C(C)S.F | 255 ± 2 | loss of hydrogen fluoride |
| C=CC(=C)CCF.S | 275 ± 9 | loss of hydrogen sulfide |
| C[C@@]1(CCF)C[C@H]1S | 352 ± 9 |  |

**C=C=C(Br)C(=N)C1CC1**

| product | barrier (kJ/mol) | kind |
|---|---|---|
| CC#CBr.N=C=C1CC1 | 344 ± 3 |  |
| C=C=C(Br)N[C]C1CC1 | 378 ± 3 | [1,2] shift of a group |
| CC1=C(Br)C(C2CC2)=N1 | 393 ± 4 |  |
| C=C=C(Br)C1=NC1CC | 397 ± 9 |  |
| BrC1=CCN=C1C1CC1 | 423 ± 3 |  |

**CCC(Br)(C=N)C=C=CO**

| product | barrier (kJ/mol) | kind |
|---|---|---|
| CCC(Br)(C=N)/C=C/C=O | 155 ± 3 |  |
| Br.CC/C(C=N)=C\C#CO | 190 ± 3 | loss of hydrogen bromide |
| CCC(Br)(C=N)/C=C\C=O | 215 ± 3 | [1,3] hydrogen shift |
| Br.CCC(=C=N)C=C=CO | 237 ± 9 | loss of hydrogen bromide |
| C#CCO.CCC(Br)=C=N | 314 ± 3 |  |
| C#CC=O.CCC(Br)C=N | 355 ± 3 |  |

**CC(C)C(C#CN)C#CF**

| product | barrier (kJ/mol) | kind |
|---|---|---|
| CC(C)C1C(=C=N)/C1=C/F | 180 ± 3 |  |
| C=CC.NC#CC=C=CF | 217 ± 3 | loss of propene |
| C=CC.NC=C=CC#CF | 241 ± 3 | loss of propene |
| CC(C)/C(C#CF)=C/[C]N | 268 ± 3 | [1,2] hydrogen shift |
| C[C@@H]1CC(N)=C[C@H]1C#CF | 294 ± 9 |  |

**CC1(C#N)CP1.O=NC1=NOC1**

| product | barrier (kJ/mol) | kind |
|---|---|---|
| CC1(C#N)CP1[NH+]([O-])C1=NOC1 | 103 ± 9 | addition |
| CC1(C#N)CP1O/N=C1/CON1 | 111 ± 9 | addition |

**C#CCC(=C)/C=C/CC**

| product | barrier (kJ/mol) | kind |
|---|---|---|
| CC/C=C/C1=CC=CC1 | 296 ± 2 |  |
| C=C(/C=C/CC)C1C=C1 | 319 ± 2 |  |
| C=C=C.C=C=C=CCC | 344 ± 2 |  |

**C=C(C)/C(=N\O)N1CC1**

| product | barrier (kJ/mol) | kind |
|---|---|---|
| CC(C)=C(N=O)N1CC1 | 147 ± 3 | [1,5] hydrogen shift |